Isomers, calculated energies in kcal/mol (electronic energies, gas phase; best shapes found; ±0.6 kcal/mol)

| isomer | energy |
|---|---|
| C/C(C(=O)Cl)=C(/N)O | 0.0 |
| C/C(C(N)=O)=C(\O)Cl | 8.9 |
| C/C(C(=N)O)=C(/O)Cl | 12.1 |
| C/C(C(=O)Cl)=C(/[NH3+])[O-] | 12.7 |

---

| isomer | energy |
|---|---|
| N=C(O)C(O)C(=O)O | 0.0 |
| NC(O)(C=O)C(=O)O | 6.9 |
| O=C(O)[C@@]1(O)N[C@H]1O | 24.8 |
| [NH3+]C([O-])(C=O)C(=O)O | 29.7 |
| NC1(C=O)OC1(O)O | 33.5 |